Computed reactant, transition state and product (electronic energies, gas phase; ±0.6 kcal/mol)

CB/C(F)=C(/C)N → CBC(F)C(C)=N ([1,3] hydrogen shift)

16
reactant, positions in Å
C 1.3 -2.5 0.2
B 0.6 -1.2 0.7
C 0.2 -0.1 -0.3
F 0.5 -0.3 -1.6
C -0.5 1.0 -0.1
C -0.8 2.0 -1.1
N -0.7 1.5 1.2
H 1.7 -2.5 -0.7
H 2.0 -2.8 1.0
H 0.5 -3.4 0.3
H 0.2 -1.1 1.8
H -0.8 1.5 -2.1
H -0.2 2.9 -1.1
H -1.9 2.3 -1.0
H -0.6 0.8 2.0
H -1.5 2.0 1.3

16
transition state, 52.1 kcal/mol above the reactant
C 1.1 -2.5 0.4
B 0.2 -1.2 0.6
C 0.4 -0.0 -0.3
F 1.2 -0.1 -1.4
C -0.3 1.2 -0.1
C -1.1 1.9 -1.1
N -0.2 1.5 1.1
H 1.7 -2.5 -0.5
H 1.7 -2.6 1.3
H 0.4 -3.4 0.4
H -0.7 -1.2 1.4
H -1.1 1.4 -2.1
H -0.7 2.9 -1.3
H -2.1 2.1 -0.8
H 0.6 0.4 1.2
H -0.9 2.2 1.5

16
product, 9.0 kcal/mol relative to the reactant
C 0.6 -2.4 -0.2
B 0.4 -1.2 0.8
C 0.8 0.3 0.4
F 1.5 0.4 -0.8
C -0.3 1.3 0.4
C -1.0 1.5 -1.0
N -0.7 1.8 1.5
H 1.0 -2.1 -1.2
H 1.5 -2.9 0.3
H -0.2 -3.1 -0.2
H -0.2 -1.3 1.8
H -1.2 0.6 -1.4
H -0.2 2.0 -1.6
H -1.8 2.1 -0.9
H 1.5 0.6 1.2
H -1.5 2.4 1.3

Changing bonds at start, saddle and product (Å; atoms numbered as listed): N7–H15 1.01, 1.40, 2.51; C3–H15 2.58, 1.54, 1.09


C=C=C1C(=O)C[C@@H](CS)[C@@H]1C → C=C[C@]12SC[C@H](CC1=O)[C@@H]2C

23
reactant, positions in Å
C 0.3 -0.9 -3.4
C 0.3 -0.6 -2.1
C 0.4 -0.3 -0.9
C 1.7 0.1 -0.2
O 2.8 0.2 -0.7
C 1.4 0.3 1.3
C -0.2 0.4 1.4
C -0.6 1.9 1.4
S -0.1 2.9 -0.0
C -0.7 -0.4 0.2
C -1.0 -1.8 0.6
H 0.1 -0.1 -4.1
H 0.4 -1.9 -3.8
H 1.7 -0.5 1.8
H 1.9 1.2 1.6
H -0.5 -0.0 2.3
H -0.3 2.4 2.2
H -1.7 1.9 1.4
H -0.7 2.2 -1.0
H -1.6 0.1 -0.2
H -1.3 -2.4 -0.3
H -1.8 -1.9 1.3
H -0.1 -2.3 1.0

23
transition state, 50.9 kcal/mol above the reactant
C 0.2 0.1 -3.3
C 0.0 0.3 -2.0
C 0.3 -0.5 -0.8
C 1.6 -0.2 -0.1
O 2.7 -0.3 -0.6
C 1.3 0.2 1.3
C -0.2 0.4 1.3
C -0.7 1.8 1.1
S -0.1 2.8 -0.3
C -0.7 -0.6 0.2
C -0.8 -2.0 0.7
H -0.1 0.9 -4.0
H 0.5 -0.9 -3.7
H 1.7 -0.6 2.0
H 1.9 1.1 1.5
H -0.6 0.1 2.3
H -0.4 2.4 2.0
H -1.8 1.8 1.1
H -0.3 1.3 -1.6
H -1.7 -0.3 -0.1
H -1.1 -2.7 -0.1
H -1.6 -2.1 1.5
H 0.1 -2.4 1.1

23
product, -26.5 kcal/mol relative to the reactant
C 0.7 -0.3 -3.0
C -0.2 0.3 -2.1
C 0.1 0.5 -0.7
C 1.4 0.1 -0.1
O 2.5 -0.0 -0.6
C 1.2 0.0 1.4
C -0.3 0.3 1.6
C -0.5 1.8 1.5
S -0.1 2.3 -0.2
C -0.9 -0.2 0.3
C -0.9 -1.7 0.1
H 0.4 -0.5 -4.0
H 1.6 -0.7 -2.7
H 1.4 -1.0 1.8
H 1.8 0.7 2.0
H -0.8 -0.1 2.5
H 0.1 2.4 2.2
H -1.6 2.1 1.7
H -1.1 0.6 -2.5
H -1.9 0.2 0.1
H -1.3 -2.0 -0.8
H -1.5 -2.2 0.9
H 0.1 -2.2 0.2

Bond lengths, start to saddle to product (Å; atoms in order): S9–H19 1.34, 1.97, 2.97; C2–H19 3.26, 1.16, 1.09; C3–S9 3.38, 3.31, 1.85